Computed reactions, easiest found (electronic energies, gas phase; products apart; closed-shell steps only; from a machine-learned potential)

Start: C#CCC(=O)NO
  C=C=C.O=C=NO   barrier 256 ± 2 kJ/mol   ΔE = 124 ± 2 kJ/mol
  C#C/C=C(/O)NO   barrier 266 ± 2 kJ/mol   ΔE = 70 ± 2 kJ/mol  ([1,3] hydrogen shift)
  ONc1ccco1   barrier 315 ± 2 kJ/mol   ΔE = -56 ± 2 kJ/mol
  C#CC.O=C=NO   barrier 354 ± 2 kJ/mol   ΔE = 118 ± 2 kJ/mol
  C#CC[C]O.N=O   barrier 395 ± 2 kJ/mol   ΔE = 410 ± 9 kJ/mol

---

Start: O=C(CC1CC1)NO
  O/N=C(/O)CC1CC1   barrier 191 ± 2 kJ/mol   ΔE = 22 ± 2 kJ/mol  ([1,3] hydrogen shift)
  ON/C(O)=C/C1CC1   barrier 302 ± 2 kJ/mol   ΔE = 89 ± 2 kJ/mol  ([1,3] hydrogen shift)
  CC/C=C/C(=O)NO   barrier 322 ± 9 kJ/mol   ΔE = -40 ± 2 kJ/mol
  CC1CC1.O=C=NO   barrier 348 ± 2 kJ/mol   ΔE = 124 ± 2 kJ/mol

---

Start: COc1ccc(CC(=O)NO)cc1
  COc1ccc(CC(=O)ON)cc1   barrier 323 ± 4 kJ/mol   ΔE = 4 ± 4 kJ/mol
  C=O.O=C(Cc1ccccc1)NO   barrier 454 ± 4 kJ/mol   ΔE = 55 ± 4 kJ/mol  (loss of formaldehyde)

---

Start: O=C(Cc1cccs1)NO
  O/N=C(/O)Cc1cccs1   barrier 197 ± 3 kJ/mol   ΔE = 28 ± 3 kJ/mol  ([1,3] hydrogen shift)
  O=C1CC2(CC=CS2)N1O   barrier 237 ± 3 kJ/mol   ΔE = 100 ± 3 kJ/mol
  O=C1CC2(CC=CS2)ON1   barrier 241 ± 3 kJ/mol   ΔE = 51 ± 3 kJ/mol
  [O-]/C(CC1C=CC=[S+]1)=N\O   barrier 264 ± 9 kJ/mol   ΔE = 234 ± 9 kJ/mol  ([1,4] hydrogen shift)
  Cc1cccs1.O=C=NO   barrier 349 ± 3 kJ/mol   ΔE = 123 ± 3 kJ/mol

---

Start: CS(=O)CC(=O)NO
  C[S+](O)/C=C(/[O-])NO   barrier 222 ± 2 kJ/mol   ΔE = 106 ± 2 kJ/mol  ([1,3] hydrogen shift)
  [CH2-][S+](O)CC(=O)NO   barrier 225 ± 2 kJ/mol   ΔE = 127 ± 2 kJ/mol  ([1,3] hydrogen shift)
  O=C=NO.[CH2-][S+](C)O   barrier 255 ± 3 kJ/mol   ΔE = 252 ± 2 kJ/mol
  CN(O)C(=O)CSO   barrier 286 ± 2 kJ/mol   ΔE = 3 ± 2 kJ/mol
  [CH2-][S+]1CC(O)(NO)O1   barrier 288 ± 2 kJ/mol   ΔE = 175 ± 2 kJ/mol

---

Start: O=C(O)CCC(=O)NO
  O=C1CCC(O)(NO)O1   barrier 185 ± 3 kJ/mol   ΔE = 38 ± 3 kJ/mol
  O/N=C1/CCC(O)(O)O1   barrier 204 ± 3 kJ/mol   ΔE = 72 ± 3 kJ/mol
  ONC1(O)CC=C(O)O1   barrier 216 ± 3 kJ/mol   ΔE = 144 ± 3 kJ/mol
  ONC1=CCC(O)(O)O1   barrier 247 ± 3 kJ/mol   ΔE = 143 ± 3 kJ/mol
  O=C(O)C/C=C(/O)NO   barrier 276 ± 3 kJ/mol   ΔE = 105 ± 3 kJ/mol  ([1,3] hydrogen shift)
  CCC(=O)NO.O=C=O   barrier 327 ± 3 kJ/mol   ΔE = -11 ± 3 kJ/mol  (loss of carbon dioxide)
  O.O=C=CCC(=O)NO   barrier 344 ± 3 kJ/mol   ΔE = 176 ± 3 kJ/mol  (loss of water)

---

Start: CP(C)CC(=O)NO
  C=C(O)NO.C=PC   barrier 250 ± 2 kJ/mol   ΔE = 226 ± 2 kJ/mol
  CP(C)C.O=C=NO   barrier 344 ± 2 kJ/mol   ΔE = 125 ± 2 kJ/mol

---

Start: C[Si](C)(C)CC(=O)NO
  C=C(NO)O[Si](C)(C)C   barrier 148 ± 3 kJ/mol   ΔE = 3 ± 3 kJ/mol  ([1,3] shift of a group)
  C[Si](C)(C)C/C(O)=N\O   barrier 185 ± 3 kJ/mol   ΔE = 23 ± 3 kJ/mol  ([1,3] hydrogen shift)
  C[Si](C)(C)/C=C(/[O-])[NH2+]O   barrier 289 ± 3 kJ/mol   ΔE = 144 ± 3 kJ/mol  ([1,3] hydrogen shift)
  C[Si](C)(C)C.O=C=NO   barrier 330 ± 3 kJ/mol   ΔE = 131 ± 3 kJ/mol
  C=[Si](C)C.CC(=O)NO   barrier 380 ± 3 kJ/mol   ΔE = 231 ± 3 kJ/mol

---

Start: CCCC(=O)NO
  CCC/C(O)=N\O   barrier 188 ± 2 kJ/mol   ΔE = 24 ± 2 kJ/mol  ([1,3] hydrogen shift)
  C=C.C=C(O)NO   barrier 304 ± 2 kJ/mol   ΔE = 207 ± 2 kJ/mol  (loss of ethylene)
  CC/C=C(\O)NO   barrier 305 ± 2 kJ/mol   ΔE = 102 ± 2 kJ/mol  ([1,3] hydrogen shift)
  CCC.O=C=[NH+][O-]   barrier 337 ± 2 kJ/mol   ΔE = 280 ± 2 kJ/mol
  CCC.O=C=NO   barrier 348 ± 2 kJ/mol   ΔE = 126 ± 2 kJ/mol
  ONC1(O)CCC1   barrier 369 ± 2 kJ/mol   ΔE = 106 ± 2 kJ/mol

---

Start: O=C(C[N+](=O)[O-])NO
  O/N=C1/CO1.O=NO   barrier 240 ± 3 kJ/mol   ΔE = 212 ± 2 kJ/mol
  O=C(/C=[N+](\[O-])O)NO   barrier 258 ± 2 kJ/mol   ΔE = 28 ± 2 kJ/mol  ([1,3] hydrogen shift)
  O=C(/C=[N+](/[O-])O)NO   barrier 265 ± 2 kJ/mol   ΔE = 30 ± 2 kJ/mol  ([1,3] hydrogen shift)
  O=NOCC(=O)NO   barrier 272 ± 2 kJ/mol   ΔE = -2 ± 2 kJ/mol  ([1,2] shift of a group)

---

Start: O=C(CCCl)NO
  O/N=C(/O)CCCl   barrier 192 ± 2 kJ/mol   ΔE = 26 ± 2 kJ/mol  ([1,3] hydrogen shift)
  C=CC(=O)NO.Cl   barrier 260 ± 2 kJ/mol   ΔE = 78 ± 2 kJ/mol  (loss of hydrogen chloride)
  ON/C(O)=C\CCl   barrier 269 ± 2 kJ/mol   ΔE = 102 ± 2 kJ/mol  ([1,3] hydrogen shift)
  ON/C(O)=C/CCl   barrier 303 ± 2 kJ/mol   ΔE = 93 ± 2 kJ/mol  ([1,3] hydrogen shift)
  CC(Cl)C(=O)NO   barrier 311 ± 2 kJ/mol   ΔE = -1 ± 2 kJ/mol
  CCCl.O=C=NO   barrier 352 ± 2 kJ/mol   ΔE = 122 ± 2 kJ/mol

---

Start: O=C(Cc1ccc(Cl)cc1)NO
  O=C1CC2=CCC(Cl)=CC2N1O   barrier 334 ± 4 kJ/mol   ΔE = 82 ± 4 kJ/mol
  Cc1ccc(Cl)cc1.O=C=NO   barrier 351 ± 4 kJ/mol   ΔE = 123 ± 4 kJ/mol